Computed reactions, easiest found (gas phase, electronic energies; reactants and products apart)

CP(C)C.O=CCF
  CP(C)(C)(F)CC=O   ΔE -25 ± 1 kcal/mol, Ea = 46 ± 1 kcal/mol
  CP(C)CC(O)CF   ΔE -17 ± 1 kcal/mol, Ea = 69 ± 1 kcal/mol  (addition)
  CC(CF)OP(C)C   ΔE -27 ± 1 kcal/mol, Ea = 78 ± 1 kcal/mol
  CF.CP(C)CC=O   ΔE -1 ± 1 kcal/mol, Ea = 86 ± 1 kcal/mol


C=CC(=N)/C(C)=C\N
  C=C/C(N)=C(\C)C=N   ΔE -1 ± 1 kcal/mol, Ea = 8 ± 1 kcal/mol  ([1,5] hydrogen shift)
  C/C(=C/N)C1=CCN1   ΔE 19 ± 1 kcal/mol, Ea = 53 ± 1 kcal/mol  (ring closure (ring of 4))
  C/C=C/N.C=CC#N   ΔE 16 ± 1 kcal/mol, Ea = 101 ± 1 kcal/mol


CSCO/C=C(\CO)N=N
  CSCOC1NN=C1CO   ΔE 4 ± 1 kcal/mol, Ea = 31 ± 1 kcal/mol  (ring closure (ring of 4))
  [CH2-][S+](C)O/C=C(\CO)N=N   ΔE 29 ± 1 kcal/mol, Ea = 40 ± 1 kcal/mol  ([1,2] shift of a group)
  CSCC(C=O)(CO)N=N   ΔE -17 ± 1 kcal/mol, Ea = 44 ± 2 kcal/mol  ([1,3] shift of a group)
  C=O.CSCOC=C=NN   ΔE 34 ± 1 kcal/mol, Ea = 45 ± 1 kcal/mol  (loss of formaldehyde)
  C=S.CC(C=O)(CO)N=N   ΔE 7 ± 1 kcal/mol, Ea = 79 ± 2 kcal/mol
  N=N[C@H](CO)[C@@H]1CSCO1   ΔE -18 ± 1 kcal/mol, Ea = 81 ± 1 kcal/mol